Calculated relative energies of isomers, kJ/mol (gas phase, no zero-point energy; best shapes found; ±3 kJ/mol)

isomer,energy
C=NN=C=CSC,0
C/N=N\C#CSC,60
CSC1=C=NNC1,100

---

isomer,energy
N=C(O)C1CCC(O)(O)C1,0
C=CC(O)(O)CCC(N)=O,8
NC1(O)C=CC(O)(O)CC1,42
C=CC(O)(O)CCC(=N)O,71
C=CC(O)(O)C/C=C(\N)O,110
C=CC(N)(O)CC=C(O)O,127